Computed activation energies (electronic energies, gas phase; closed-shell steps only)

product, barrier (kcal/mol)

**CC=C=C=C(C)S**
CC=C=C1SC1C	46 ± 2
C=C(S)C#CCC	61 ± 1

* * *

**C#CC(C)C(C)(C)NC**
C=C(C)NC.C=C=CC	56 ± 1

* * *

**C#CCN/C(O)=C(\N)C=O**
C#CC[NH2+]C(=O)/C(N)=C/[O-]	37 ± 1
C#C[CH-]/[NH+]=C(/O)C(N)C=O	62 ± 1